Isomers, calculated energies in kJ/mol (electronic energies, gas phase; best shapes found; machine-learned potential)

| isomer | energy |
|---|---|
| NC1CC(Br)=NS1 | 0 |
| N[C@H]1SN=C[C@@H]1Br | 9 ± 2 |
| N[C@H]1SN=C[C@H]1Br | 13 ± 2 |
| N=CC/C(Br)=N\S | 83 ± 2 |
| N=CCC(Br)N=S | 161 ± 9 |

---

| isomer | energy |
|---|---|
| C1=C[C@@H]2CNC[C@H]1O2 | 0 |
| C=NCC1CC=CO1 | 33 ± 2 |
| C=NCC/C=C\C=O | 40 ± 2 |
| C=NC/C=C\CC=O | 53 ± 2 |
| C=NC[C@H]1C[C@H]1C=O | 60 ± 2 |

---

| isomer | energy |
|---|---|
| [C-]#[N+]CC(=C)C | 0 |
| C=C(C)C1=NC1 | 58 ± 2 |
| CC(C)=C1C=N1 | 120 ± 2 |
| C/N=C1C=C\1C | 128 ± 2 |
| C=C(C)C1=CN1 | 196 ± 2 |

---

| isomer | energy |
|---|---|
| NC1=NCCC1 | 0 |
| CCCNC#N | 59 ± 2 |
| CCCN=C=N | 75 ± 2 |
| CC/C=N/C=N | 88 ± 2 |
| CC/C=N\C=N | 99 ± 2 |

---

| isomer | energy |
|---|---|
| C=C[C@]1(N)CCC[C@@H](F)N1C | 0 |
| C=CC(=N)N(C)C(F)CCC | 39 ± 3 |
| C=NC(F)CCC/C(N)=C/C | 52 ± 3 |
| C=[C-]C1(N)CCCC(F)[NH+]1C | 294 ± 3 |

---

| isomer | energy |
|---|---|
| N=CC(F)([S-])/[NH+]=N\CN | 0 |
| N=CC(=S)NN(F)CN | 22 ± 3 |
| N=C/C(S)=N\N(F)CN | 62 ± 3 |
| NCN(F)NC1(S)C=N1 | 155 ± 3 |

---

| isomer | energy |
|---|---|
| C=C(C)[PH](F)=CCl | 0 |
| CC(C)=PC(F)Cl | 2 ± 2 |
| C=C(C)PC(F)Cl | 8 ± 2 |

---

| isomer | energy |
|---|---|
| CC1(C(Br)/N=C/N)CC1 | 0 |
| CC1(C(Br)NC=N)CC1 | 11 ± 3 |
| C=C(C)CC(N)/N=C\Br | 18 ± 3 |

---

| isomer | energy |
|---|---|
| C=NC(CCCC)C(=O)OC | 0 |
| CCCCC1=NCOC1OC | 23 ± 3 |
| C=[NH+]/C(CCCC)=C(\[O-])OC | 48 ± 3 |
| C=N/C(CCCC)=C(/O)OC | 111 ± 3 |

---

| isomer | energy |
|---|---|
| CC(C=N)C(O)O | 0 |
| C[C@H]1CNO[C@@H]1O | 125 ± 2 |
| CC(C=O)CNO | 160 ± 2 |